Isomers by computed energy, kcal/mol (gas phase, no zero-point energy; best shapes found; ±0.5 kcal/mol)

isomer,energy
C=C(C)C(C)[SiH2]S,0.0
CC(C)=C(C)S[SiH3],8.9
CC1(C)SC1(C)[SiH3],20.9
C=C(C)C(C)([SiH3])S,27.8
CC1(C)[SiH2]C1(C)S,37.7

isomer,energy
PC1BC[C]S1,0.0
BC(P)SC#C,0.9
C=C=[S+]C1[BH2-]P1,20.9

isomer,energy
CC(=O)C=C(N)N,0.0
C/C(O)=C/C(=N)N,2.8
CC(=O)CC(=N)N,4.8
C=C(O)CC(=N)N,14.5
CC1(O)CC(=N)N1,20.1
CC1(O)CC(N)=N1,21.5
C=C([O-])CC(N)=[NH2+],41.8

isomer,energy
C=C/C(S)=N\c1no[nH]os1,0.0
C#C/C(S)=N\C1NONOS1,27.9
C=C=C(S)/N=c1\[nH]o[nH]os1,28.7
CC1=C(/N=c2\[nH]o[nH]os2)S1,31.1
C=C=C(S)[N-]C1=NO[NH2+]OS1,66.5